Calculated reaction path (electronic energies, gas phase; ±2 kJ/mol)

C/C=C(S)\C=C(\C)S → CC/C(S)=C\C(C)=S ([1,5] hydrogen shift)

Reactant (Å):
C 0.21 -1.93 1.04
C 0.01 -1.80 -0.43
C -0.39 -0.69 -1.07
S -0.72 -0.64 -2.81
C -0.65 0.61 -0.44
C 0.25 1.37 0.22
C -0.12 2.70 0.82
S 1.94 0.98 0.47
H -0.15 -1.05 1.58
H -0.32 -2.81 1.42
H 1.27 -2.06 1.29
H 0.18 -2.69 -1.02
H -0.75 -1.97 -3.00
H -1.64 1.03 -0.58
H 0.03 2.69 1.90
H -1.17 2.92 0.63
H 0.49 3.49 0.41
H 1.95 -0.14 -0.28

Transition state (Å), 85 kJ/mol above it:
C 0.37 -2.00 0.99
C 0.44 -1.52 -0.44
C -0.51 -0.62 -0.93
S -1.21 -0.78 -2.53
C -0.77 0.63 -0.31
C 0.21 1.35 0.35
C -0.05 2.80 0.64
S 1.77 0.78 0.72
H -0.10 -1.25 1.63
H -0.21 -2.93 1.05
H 1.37 -2.19 1.39
H 0.78 -2.27 -1.15
H -1.06 -2.11 -2.63
H -1.66 1.17 -0.61
H 0.05 3.00 1.71
H -1.05 3.10 0.32
H 0.69 3.42 0.13
H 1.39 -0.54 -0.18

Product (Å), at -13 kJ/mol:
C 0.30 -2.35 0.72
C 0.72 -1.41 -0.42
C -0.38 -0.46 -0.78
S -1.62 -1.06 -1.88
C -0.55 0.81 -0.34
C 0.25 1.58 0.58
C -0.04 3.06 0.52
S 1.35 1.00 1.65
H 0.09 -1.77 1.62
H -0.60 -2.91 0.45
H 1.10 -3.05 0.94
H 0.98 -2.00 -1.30
H -1.01 -2.21 -2.19
H -1.39 1.36 -0.78
H 0.59 3.61 1.21
H -1.08 3.24 0.75
H 0.13 3.43 -0.50
H 1.59 -0.84 -0.12

Bond lengths, start to saddle to product (Å; atoms in order): S8-H18 1.34, 1.64, 2.57; C2-H18 2.56, 1.39, 1.09